Computed reactant, transition state and product (gas phase, no zero-point energy; from a machine-learned potential, ±0.6 kcal/mol)

C=C1CNC(CN)=C1Cl → N=C(CN)C(Cl)=C1CC1 ([1,5] shift of a group)

Start (Å)
C -0.42 2.80 -0.98
C -0.04 1.56 -0.65
C 1.37 1.08 -0.37
N 1.19 -0.25 0.25
C -0.15 -0.63 0.04
C -0.58 -1.99 0.46
N -0.51 -2.10 1.92
C -0.88 0.40 -0.44
Cl -2.58 0.41 -0.65
H -1.47 3.02 -1.16
H 0.29 3.60 -1.08
H 1.93 1.00 -1.30
H 1.90 1.75 0.30
H 1.85 -0.94 -0.07
H -1.61 -2.14 0.15
H 0.04 -2.73 -0.07
H 0.42 -1.85 2.23
H -0.68 -3.05 2.20

Saddle point (Å), 65.0 kcal/mol above the start
C -0.37 2.73 -1.30
C -0.09 1.48 -0.75
C 1.30 1.70 -0.45
N 1.32 -0.42 0.43
C 0.05 -0.65 0.24
C -0.52 -2.04 0.40
N -0.68 -2.31 1.83
C -0.77 0.44 -0.18
Cl -2.49 0.36 -0.24
H -1.21 3.33 -0.98
H 0.29 3.14 -2.05
H 2.02 1.88 -1.24
H 1.57 1.95 0.56
H 1.86 -1.29 0.44
H -1.50 -2.10 -0.07
H 0.15 -2.73 -0.11
H 0.22 -2.28 2.29
H -1.06 -3.24 1.97

Product (Å), +29.8 kcal/mol from the start
C -0.24 2.82 -0.66
C -0.03 1.38 -0.50
C 1.12 2.24 -0.27
N 1.52 -1.04 -0.61
C 0.29 -1.06 -0.28
C -0.40 -2.22 0.40
N -0.93 -1.78 1.69
C -0.52 0.16 -0.55
Cl -2.19 -0.09 -0.97
H -0.81 3.34 0.10
H -0.36 3.20 -1.67
H 1.91 2.24 -1.01
H 1.45 2.39 0.75
H 1.96 -1.91 -0.33
H -1.23 -2.55 -0.22
H 0.32 -3.04 0.47
H -0.19 -1.65 2.36
H -1.57 -2.47 2.06

Changing bonds at start, saddle and product (Å; atoms numbered as listed): C3–N4 1.48, 2.29, 3.32; C1–C3 2.56, 2.13, 1.53